Isomers, calculated energies in kJ/mol (gas phase, electronic energies; best shapes found)

CCC#CC(F)F < CCC(F)=C=CF < CCC1=CC1(F)F < CCC1=C(F)C1F
0, 31 ± 2, 39 ± 2, 87 ± 2

C[C@H]1C[C@@H](F)N[C@@H](O)C1=O < C[C@@H](C[C@H](N)F)C(=O)C=O < CC(C)C(=O)C(O)/N=C/F < CC(C)C(=O)C(O)/N=C\F
0, 29 ± 3, 47 ± 3, 62 ± 3

CCC(N)(O)OC(C)=O < C[C@]1(O)CC[C@](N)(O)O1 < CC(=O)CCC(N)(O)O
0, 22 ± 3, 34 ± 3

C#CC(F)(C=C=O)C(=C)Cl < C=C(Cl)/C(F)=C1/C=[C-][O+]=C1 < C#COC=C=C(F)C(=C)Cl
0, 142 ± 9, 162 ± 3